Calculated relative energies of isomers, kcal/mol (gas phase, electronic energies; best shapes found)

| isomer | energy |
|---|---|
| C[C@@H]1S[C@@](C)(O)C1=N | 0.0 |
| C=CC(=N)C(C)(O)S | 4.9 ± 0.6 |
| C[C@@H]1O[C@@](C)(S)C1=N | 14.4 ± 0.6 |

---

| isomer | energy |
|---|---|
| C=CC(C=C)CNCN | 0.0 |
| C=C1[C@@H](C)[C@@H]1CNCN | 12.0 ± 0.6 |
| C=C1[C-](C[NH2+]CN)C1C | 72.3 ± 0.7 |

---

| isomer | energy |
|---|---|
| C=N/C(=C/N)C(C)F | 0.0 |
| C/N=C(\C=N)C(C)F | 1.1 ± 0.6 |
| C[C@@H](F)C1=NC[C@H]1N | 5.9 ± 0.6 |
| C[C@@H](F)[C@]12NC[C@H]1N2 | 22.9 ± 0.6 |
| C[C@@H](F)[C@H]1N2C[C@]12N | 24.9 ± 0.6 |

---

| isomer | energy |
|---|---|
| N=C1COCC(=O)C1 | 0.0 |
| C=C(C)OC(=N)C=O | 10.2 ± 0.6 |
| C=C1COCC(=N)O1 | 11.7 ± 0.6 |
| C=C(O)COCC#N | 15.9 ± 0.6 |
| CC(=O)COC=C=N | 32.5 ± 0.6 |
| C#CCOCC(=N)O | 33.5 ± 0.6 |

---

| isomer | energy |
|---|---|
| C=CN1CC(=O)C=CC1=C | 0.0 |
| [O-]C1=CC=C2CCC=[N+]2C1 | 6.4 ± 0.7 |
| C=C1/C=C\C(=C)OC/C=N\1 | 27.4 ± 0.7 |
| C=[C-][N+]1=C(C)C=CC(=O)C1 | 38.7 ± 0.7 |
| C=C=[N+]1CC([O-])=CCC1=C | 74.9 ± 2.1 |

---

| isomer | energy |
|---|---|
| CC(=N)/C(N)=C(\C)O | 0.0 |
| C=C(O)/C(N)=C(/C)N | 5.1 ± 0.6 |
| CC(=[NH2+])/C([NH-])=C(/C)O | 34.5 ± 2.1 |